Isomers, calculated energies in kJ/mol (electronic energies, gas phase; best shapes found; machine-learned potential, ±3 kJ/mol)

isomer,energy
C=NCCC(=S)/C=C(\Cl)C=O,0
CN1CCC(=C=C(Cl)C=O)S1,37
CN1CC/C(=C2\OC=C2Cl)S1,105
CN1CCC#C/C(Cl)=C\OS1,133
CN1CCO/C=C(/Cl)C#CS1,173

---

isomer,energy
CC(C)=CC=N,0
C=C(C)/C=C/N,7
C=C(C)/C=C\N,15
CC1=CC(N)C1,64
CC1(N)C=CC1,70
CC1=CC([NH3+])[CH-]1,343

---

isomer,energy
C[C@]1(F)CCN[C@]1(C)O,0
CC(=O)C(C)(F)CCN,20
C=C(O)C(C)(F)CCN,78

---

isomer,energy
C[C@H]1NCN2SCC(=O)[C@H]2N1,0
CC1NCN2SCC(O)=C2N1,31
C/C=N/CN1SCC(=O)C1N,43
C[C@H]1NCN2SC=C(O)[C@H]2N1,52
C=N[C@H](C)N[C@H]1NSCC1=O,55
CC1/N=C/C(=O)CSNCN1,56
C=CNC1C(=O)CSN1CN,68